Isomers by computed energy, eV (electronic energies, gas phase; best shapes found; machine-learned potential, ±0.02 eV)

COC1=NC(=O)C1Cl  0.00
CN1C(=O)C1C(=O)Cl  0.25
COC1=NC1C(=O)Cl  0.76

O=CC1=COCNC1  0.00
C=C(C=O)COC=N  0.42
C=NCC(C=O)C=O  0.60
C=NCOC=C=CO  2.12

Nc1ncc(S)nn1  0.00
NC1=N[C@@H]2S[C@@H]2N=N1  1.12
NC1=[N+]=NC([S-])=CN1  1.29
NC1N=CC(=S)N=N1  1.67

C=C1NCPS1  0.00
C=PSC(C)=N  0.19
C=CNCP=S  0.36
C=C=NCPS  0.96
C=C1[NH2+]C[P-]S1  1.72

CC1(C)BC=C(O)C=C1CCl  0.00
CC1(C)BCC(=O)C=C1CCl  0.12
CB1C(=O)C=C(CCl)C1(C)C  0.14
CC1(C)BCC(O)=C=C1CCl  2.05
CC1(C)C(CCl)=CC23C[B-]21[OH+]3  2.59

CC/C=C1/C[C@@H](C)O[C@@]1(N)F  0.00
CC/C=C(/CC(C)O)C(=N)F  0.42
C/C=C\C(CC(C)O)=C(/N)F  0.76